Loss of chloride: 4 computed examples (electronic energies, gas phase; relative to separate molecules; products in contact; closed-shell steps only; ±0.7 kcal/mol)

reaction energy, barrier in kcal/mol
CNC(C)(O)Cl.Cc1nccn1O | CNC(C)=O.Cc1[nH]cc[n+]1O.[Cl-] | -23.8 | -9.3
CO[C@]1(C)[C@@H](Cl)[C@@]1(C)N | CO/C(C)=C/C(C)=[NH2+].[Cl-] | -13.3 | 27.0
C[C@H](N)[C@@](O)(Cl)CBr | CC([NH3+])C(=O)CBr.[Cl-] | 3.6 | 73.0
CC1SCCC(Cl)(Cl)N1C | CC1SCC=C(Cl)[NH+]1C.[Cl-] | 40.1 | 78.4